Isomers, calculated energies in kJ/mol (electronic energies, gas phase; best shapes found; from a machine-learned potential, ±2 kJ/mol)

| isomer | energy |
|---|---|
| SP(Br)C1COC=N1 | 0 |
| SC1COC=NP1Br | 6 |
| SP1N=COCC1Br | 33 |
| S=P/N=C/OCCBr | 48 |
| S=P/N=C\OCCBr | 53 |
| [S-]P1[NH+]=COCC1Br | 66 |
| C=NP(S)C(Br)C=O | 97 |

| isomer | energy |
|---|---|
| O=c1onc(S)s1 | 0 |
| O=C1ON2SC2S1 | 116 |
| O=NC1SC(=O)S1 | 120 |
| O=C1ON(C=S)S1 | 137 |